Lowest calculated barriers found (electronic energies, gas phase; products apart; closed-shell steps only)

Reactant: F[C@@H]1O[C@]2(F)CN12
Product: O=C(F)C/N=C\F
Barrier: 21.8 ± 0.5 kcal/mol
Reaction energy: -46.8 ± 0.5 kcal/mol

Reactant: F[C@@H]1O[C@]2(F)CN12
Product: FC1=NC1.O=CF
Barrier: 52.2 ± 0.5 kcal/mol
Reaction energy: +6.6 ± 0.5 kcal/mol

---

Reactant: C=CCC(C)(F)CC
Product: C=C/C=C(\C)CC.F
Barrier: 57.6 ± 0.6 kcal/mol
Reaction energy: +13.2 ± 0.6 kcal/mol

Reactant: C=CCC(C)(F)CC
Product: C=CC/C(C)=C/C.F
Barrier: 60.0 ± 0.6 kcal/mol
Reaction energy: +17.1 ± 0.6 kcal/mol

Reactant: C=CCC(C)(F)CC
Product: C=C(F)CC.C=CC
Barrier: 64.0 ± 0.6 kcal/mol
Reaction energy: +26.0 ± 0.6 kcal/mol

Reactant: C=CCC(C)(F)CC
Product: C/C=C(\C)F.C=CC
Barrier: 64.7 ± 0.6 kcal/mol
Reaction energy: +25.3 ± 0.6 kcal/mol

Reactant: C=CCC(C)(F)CC
Product: CC[C@@]1(C)C[C@@H]1CF
Barrier: 77.9 ± 0.6 kcal/mol
Reaction energy: +10.2 ± 0.6 kcal/mol

Reactant: C=CCC(C)(F)CC
Product: C[C@@H]1CC[C@](C)(F)C1
Barrier: 93.8 ± 0.6 kcal/mol
Reaction energy: -17.0 ± 0.6 kcal/mol

Reactant: C=CCC(C)(F)CC
Product: CCC1(F)CCCC1
Barrier: 105.0 ± 0.6 kcal/mol
Reaction energy: -15.4 ± 0.6 kcal/mol

---

Reactant: C=C1CCC(CN(O)Cl)C1
Product: C=C1CCC(CN=O)C1.Cl
Barrier: 34.2 ± 2.1 kcal/mol
Reaction energy: -1.0 ± 0.7 kcal/mol

Reactant: C=C1CCC(CN(O)Cl)C1
Product: C=C1CCC(/C=N/O)C1.Cl
Barrier: 40.0 ± 2.1 kcal/mol
Reaction energy: -16.4 ± 0.7 kcal/mol

Reactant: C=C1CCC(CN(O)Cl)C1
Product: C=C1CCC(/C=N/Cl)C1.O
Barrier: 60.0 ± 0.7 kcal/mol
Reaction energy: -26.4 ± 0.7 kcal/mol

Reactant: C=C1CCC(CN(O)Cl)C1
Product: C=C1CCC(/C=N\Cl)C1.O
Barrier: 61.9 ± 0.7 kcal/mol
Reaction energy: -25.5 ± 0.7 kcal/mol

Reactant: C=C1CCC(CN(O)Cl)C1
Product: C=C1CCC(C)C1.O=NCl
Barrier: 70.2 ± 2.1 kcal/mol
Reaction energy: +1.4 ± 0.7 kcal/mol

---

Reactant: CC1(C)CSC1(C)F
Product: C=C1SCC1(C)C.F
Barrier: 52.6 ± 0.6 kcal/mol
Reaction energy: +15.6 ± 0.6 kcal/mol

Reactant: CC1(C)CSC1(C)F
Product: C=C(F)C(C)(C)CS
Barrier: 58.9 ± 2.1 kcal/mol
Reaction energy: +7.0 ± 0.6 kcal/mol

Reactant: CC1(C)CSC1(C)F
Product: C=C(C)C(C)(F)SC
Barrier: 98.0 ± 0.6 kcal/mol
Reaction energy: +6.3 ± 0.6 kcal/mol

---

Reactant: CO/C(Cl)=N/C(S)PC
Product: CO/C(Cl)=N/C=P/C.S
Barrier: 56.2 ± 0.6 kcal/mol
Reaction energy: +16.4 ± 0.6 kcal/mol

Reactant: CO/C(Cl)=N/C(S)PC
Product: CO/C(Cl)=N/C=S.CP
Barrier: 66.7 ± 0.6 kcal/mol
Reaction energy: +21.6 ± 0.6 kcal/mol

---

Reactant: CC(NN)=C(O)O
Product: CC(=N)C(=O)O.N
Barrier: 24.8 ± 0.5 kcal/mol
Reaction energy: -35.8 ± 0.5 kcal/mol

Reactant: CC(NN)=C(O)O
Product: CC(=C=O)NN.O
Barrier: 52.5 ± 0.5 kcal/mol
Reaction energy: +19.6 ± 0.5 kcal/mol

Reactant: CC(NN)=C(O)O
Product: C/C(=N\N)C(=O)O.[H][H]
Barrier: 59.5 ± 0.5 kcal/mol
Reaction energy: +1.1 ± 0.5 kcal/mol